Computed reactions, easiest found (electronic energies, gas phase; products apart; ±0.8 kcal/mol)

O=C(/C=C\C(O)[N+](=O)[O-])CO

| product | barrier (kcal/mol) | reaction energy (kcal/mol) | kind |
|---|---|---|---|
| O=C/C=C\C(=O)CO.O=NO | 29.3 | 10.1 |  |
| O=NOC(/C=C\O)C(=O)CO | 30.7 | 1.4 | [2,3] sigmatropic shift |
| O=NOC(O)/C=C\C(=O)CO | 51.5 | -1.2 | [1,2] shift of a group |